Calculated reactions, lowest barriers found (gas phase, no zero-point energy; relative to the pair in contact; products in contact; ±1.6 kJ/mol)

Start: Cl.N#C[S-]

| product | barrier (kJ/mol) | reaction energy (kJ/mol) |
|---|---|---|
| C#N.[S-]Cl | 205 | 125 |
| N#CCl.[SH-] | 242 | 190 |

Start: O.[N-]=C=NCN

| product | barrier (kJ/mol) | reaction energy (kJ/mol) |
|---|---|---|
| [NH-]/C(O)=N/CN | 164 | 67 |
| NC/N=[C-]/NO | 324 | 308 |